C=CC1CS1 with 8 partners: lowest calculated barriers found (gas phase, electronic energies; relative to separate molecules; closed-shell steps only; machine-learned potential)

- furan → C1=C[C@H]2O[C@@H]1C[C@H]2[C@@H]1CS1 (barrier 23.1 ± 0.7 kcal/mol, reaction energy -12.8 ± 0.7 kcal/mol)
- vinyl alcohol → C[C@H](CC=O)[C@H]1CS1 (barrier 29.0 ± 0.6 kcal/mol, reaction energy -32.6 ± 0.6 kcal/mol)
- hydrogen chloride → C[C@H](Cl)[C@H]1CS1 (barrier 32.9 ± 0.4 kcal/mol, reaction energy -21.2 ± 0.4 kcal/mol)
- boron trifluoride → FC[C@H](B(F)F)[C@H]1CS1 (barrier 39.9 ± 0.6 kcal/mol, reaction energy 19.8 ± 0.6 kcal/mol)
- N,N-dimethylvinylamine → CN(C)C1CC=CCSC1 (barrier 40.2 ± 2.1 kcal/mol, reaction energy -30.7 ± 0.7 kcal/mol)
- hydrogen sulfide → C[C@H](S)[C@H]1CS1 (barrier 43.5 ± 0.4 kcal/mol, reaction energy -22.6 ± 0.4 kcal/mol)
- hydroxylamine → C[C@H](ON)[C@@H]1CS1 (barrier 47.8 ± 0.5 kcal/mol, reaction energy -18.3 ± 0.5 kcal/mol)
- water → C[C@H](O)[C@H]1CS1 (barrier 55.5 ± 0.4 kcal/mol, reaction energy -16.6 ± 0.4 kcal/mol)